Calculated reaction energies (gas phase, no zero-point energy; reactants and products apart; closed-shell steps only; ±2 kJ/mol)

C=COCC(N)C#CC
- C=C(N)C#CC.CC=O: ΔE -1 kJ/mol
- CC1=C=C(N)COC1C: ΔE -5 kJ/mol
- C=COCC([NH3+])C#C[CH2-]: ΔE +234 kJ/mol
- C=CO/C=C/C#CC.N: ΔE +51 kJ/mol
- C#CC.C=COCC=N: ΔE +95 kJ/mol
C=C(O)C(C)N.CC1(C)COS1
- C[C@@H](N)[C@]1(O)CSOCC1(C)C: ΔE -144 kJ/mol
C/C=C(\F)C(Cl)Cl
- CC(Cl)/C(F)=C/Cl: ΔE -7 kJ/mol
- C=C/C(F)=C/Cl.Cl: ΔE +57 kJ/mol
- C=C/C(F)=C\Cl.Cl: ΔE +60 kJ/mol
- CC=C=C(Cl)Cl.F: ΔE +114 kJ/mol
- C=CC(F)=C(Cl)Cl.[H][H]: ΔE +154 kJ/mol
N#COC/N=C\O
- C=NC=O.N#CO: ΔE +56 kJ/mol
- C=NC(O)N=C=O: ΔE -78 kJ/mol
- N#CO/C=N\C=O.[H][H]: ΔE +125 kJ/mol
C=NCCO.O=CC1COC1
- C=NCCOC(O)C1COC1: ΔE -60 kJ/mol
COC1=NCNC1C
- C.COc1c[nH]cn1: ΔE +14 kJ/mol
- C=NC(C)C(=N)OC: ΔE +41 kJ/mol
- C=NC(C)(C=N)OC: ΔE +104 kJ/mol
- C/C=N/C/N=C/OC: ΔE +65 kJ/mol
- C=N/C(OC)=C(/C)N: ΔE +79 kJ/mol